Isomers, calculated energies in kJ/mol (gas phase, no zero-point energy; best shapes found; ±1 kJ/mol)

C=C1CCCC1 < C=C=CCCC < C#CCCCC < C=C1CC1CC
0, 114, 116, 135